Calculated reactions (electronic energies, gas phase)

From O=c1so/c(=N/O)s1
→ O=c1sc(=O)n(O)s1: activation energy 41.0 ± 2.1 kcal/mol  ([1,3] shift of a group)
→ O=C=S.O=NC(=O)S: activation energy 46.0 ± 2.1 kcal/mol
→ O=c1soc(=S)n1O: activation energy 59.0 ± 0.6 kcal/mol  ([1,3] shift of a group)
→ O=N[C@]12OS[C@@]1(O)S2: activation energy 77.2 ± 0.6 kcal/mol
→ N#COSC(=O)SO: activation energy 81.3 ± 2.1 kcal/mol